Calculated reactions, lowest barriers found (gas phase, no zero-point energy; products apart, ions in contact; closed-shell steps only)

product, reaction energy, barrier (kJ/mol)

CCN1CN(C)C1
C=NC.C=NCC	22 ± 2	208 ± 3  (retro-[2+2] cycloaddition)
C=C.CN1CNC1	97 ± 2	305 ± 2  (loss of ethylene)

---

CC1(O)C[O+]([BH2-]/C(Cl)=C2/CN2)N1
C=[O+][BH2-]/C(Cl)=C1/CN1.CC(=N)O	-134 ± 4	129 ± 9  (retro-[2+2] cycloaddition)
BONC(C)(O)C/C(Cl)=C1/CN1	-171 ± 4	204 ± 4
CC(N)(O)COB/C(Cl)=C1/CN1	-376 ± 4	207 ± 9
CC(C)(O)NOB/C(Cl)=C1/CN1	-242 ± 4	211 ± 4

---

FC1=NC2(CC2)OC1
CCc1nc(F)co1	-109 ± 2	232 ± 2
FC1(N=C2CC2)CO1	144 ± 2	309 ± 2  ([1,3] shift of a group)
O=CC(F)N=C1CC1	86 ± 2	313 ± 2
FC12CCC(=N1)OC2	224 ± 2	326 ± 2  ([1,3] shift of a group)
OC/C(F)=N\C1=CC1	157 ± 2	331 ± 2

---

S=CC1=NSC=CC1
[SH+]=CC1=CC=CS[N-]1	66 ± 3	192 ± 9  ([1,4] hydrogen shift)
C=CC=S.N#CC=S	121 ± 2	201 ± 2  (retro-[4+2] cycloaddition)
[S-]Cc1ccc[s+]n1	117 ± 9	288 ± 3  ([1,3] hydrogen shift)
C#[S+].N#CC/C=C\[S-]	279 ± 9	324 ± 9
C1=C2C[C@@H](S1)[C@@H]1SN21	271 ± 2	330 ± 2

---

CCCN/C(C)=C(/C)O
C=CC.CC(=N)C(C)O	64 ± 3	249 ± 3  (loss of propene)
C=C=C(C)NCCC.O	129 ± 3	343 ± 3  (loss of water)
C.CCCNC(C)=C=O	105 ± 3	403 ± 3  (loss of methane)
C[C@@H]1NCCC[C@]1(C)O	-74 ± 3	453 ± 3

---

C=C1C(N)=C2CSC1C2
C=C1C[C@@H]2S[C@@]1(N)C2=C	-64 ± 3	58 ± 9  ([1,3] shift of a group)
C=C1C(=N)[C@@H]2CS[C@H]1C2	-167 ± 3	153 ± 3  ([1,3] hydrogen shift)
CC1=C(N)[C@@]23CS[C@@]12C3	93 ± 3	349 ± 3
CC1=C(N)C2=CC1SC2	133 ± 9	360 ± 9  ([1,5] hydrogen shift)

---

CC(C)=NC(C)N=C=O
C/C=N/C(C)(C)OC#N	86 ± 3	158 ± 3  ([3,3] sigmatropic shift)
C=C(C)NC(C)N=C=O	8 ± 3	275 ± 3  ([1,3] hydrogen shift)
CC(C)=N/C(C)=N/C=O	34 ± 3	276 ± 3  ([1,3] hydrogen shift)

---

C=C(O/C=C/Br)C(C)C
C#CC(C)C.O=CCBr	92 ± 3	244 ± 3
CC(C)C(=O)C/C=C/Br	-82 ± 3	278 ± 3  ([1,3] shift of a group)
CC(C)[C@@]12C[C@@H](Br)[C@@H]1O2	26 ± 3	278 ± 3
C=C(C(C)C)C(Br)C=O	-62 ± 3	311 ± 3  ([1,3] shift of a group)
C=C=C(C)C.O/C=C/Br	121 ± 3	338 ± 3

---

CCP(C)CS[SiH2]C
CCP(C)C=S.C[SiH3]	183 ± 2	299 ± 2
CCCP(C)S[SiH2]C	-62 ± 2	305 ± 2
C=[SiH2].CCP(C)CS	283 ± 2	318 ± 2

---

CCOCC(N)C=N
CCOC[C@@H]1N[C@H]1N	64 ± 2	257 ± 2
CCOCC([NH3+])[C-]=N	264 ± 2	271 ± 2  ([1,3] hydrogen shift)
CCO/C=C/C=N.N	31 ± 2	295 ± 2  (loss of ammonia)
CCOC(C=N)CN	6 ± 2	338 ± 3
C#N.CCOCCN	44 ± 2	407 ± 9  (loss of hydrogen cyanide)
CCOC.N=CC=N	94 ± 2	456 ± 2

---

CNC(C)=C=C(O)Cl
C[NH2+]C(C)=C=C([O-])Cl	76 ± 2	121 ± 2  ([1,5] hydrogen shift)
C/N=C(C)/C=C(/O)Cl	-64 ± 2	160 ± 2  ([1,3] hydrogen shift)

---

C=CSC(=C=O)C(C)CN=O
C=CS/C(=C/C)C(=O)ON=C	-92 ± 3	128 ± 3  ([3,3] sigmatropic shift)
C=CSC(=C=O)C=C.C=NO	38 ± 3	191 ± 3
C=CSC(=C=O)C(C)/C=N/O	-63 ± 3	255 ± 3  ([1,3] hydrogen shift)